Lowest calculated barriers found (electronic energies, gas phase; products apart; machine-learned potential)

reactant: CC(=S)C1(S)CCC1
product: CC1(S)SC12CCC2
barrier: 33 ± 1 kcal/mol
reaction energy: 2 ± 1 kcal/mol

reactant: CC(=S)C1(S)CCC1
product: C=C.C=C(S)C(C)=S
barrier: 73 ± 2 kcal/mol
reaction energy: 21 ± 1 kcal/mol

reactant: CC(=S)C1(S)CCC1
product: C.S=C1SC12CCC2
barrier: 78 ± 1 kcal/mol
reaction energy: 20 ± 1 kcal/mol

reactant: CC(=S)C1(S)CCC1
product: CC(=S)[C@H]1CC[C@H]1S
barrier: 87 ± 1 kcal/mol
reaction energy: 1 ± 1 kcal/mol


reactant: C=C1N=CC2=C1[C@H]2[C@H](C)S
product: C=C1N=CC=C1[C@@H]1S[C@H]1C
barrier: 32 ± 1 kcal/mol
reaction energy: -66 ± 1 kcal/mol

reactant: C=C1N=CC2=C1[C@H]2[C@H](C)S
product: C[C@H](S)[C@H]1C2=CN=C3C[C@@]231
barrier: 36 ± 1 kcal/mol
reaction energy: 33 ± 1 kcal/mol

reactant: C=C1N=CC2=C1[C@H]2[C@H](C)S
product: C=C1N=C[C@@]23C[C@H](S)[C@@H]2[C@@H]13
barrier: 40 ± 2 kcal/mol
reaction energy: -41 ± 1 kcal/mol

reactant: C=C1N=CC2=C1[C@H]2[C@H](C)S
product: C[C@@H]1SCC2=NCC3=C2[C@H]31
barrier: 44 ± 1 kcal/mol
reaction energy: 4 ± 1 kcal/mol

reactant: C=C1N=CC2=C1[C@H]2[C@H](C)S
product: CC1=N[C@@H]2S[C@@H](C)[C@@H]3C1=C32
barrier: 45 ± 1 kcal/mol
reaction energy: -12 ± 1 kcal/mol

reactant: C=C1N=CC2=C1[C@H]2[C@H](C)S
product: CC1=C=C(/C=C(/C)S)C=N1
barrier: 63 ± 1 kcal/mol
reaction energy: -5 ± 2 kcal/mol